Lowest calculated barriers found (gas phase, electronic energies; reactants and products apart; closed-shell steps only)

{"reactant": "CC(C)(C)/[O+]=C(\\Cl)CBr", "reactions_ev": [{"product": "CC(C)C/[O+]=C(\\Cl)CBr", "reaction_energy": 0.26, "barrier": 1.06, "error": 0.03}, {"product": "CC(C)(C)/[O+]=C(\\Br)CCl", "reaction_energy": 0.16, "barrier": 2.51, "error": 0.03}]}

{"reactant": "C=C(C)[C@@]12C[C@H](ON)[C@@H](C1)O2", "reactions_ev": [{"product": "C=CC(CC(=O)C(=C)C)ON", "reaction_energy": -0.55, "barrier": 2.36, "error": 0.04}, {"product": "C=C(C)[C@@]12C=C[C@@H](C1)O2.NO", "reaction_energy": 1.43, "barrier": 3.24, "error": 0.03}]}

{"reactant": "C=C=C=C1C(=N)SCC=C1C", "reactions_ev": [{"product": "C=C=Cc1c(C)ccsc1=N", "reaction_energy": -0.69, "barrier": 2.82, "error": 0.03, "type": "[1,5] hydrogen shift"}]}

{"reactant": "COC(C)OC=C(C)C", "reactions_ev": [{"product": "C=COC.CC(C)C=O", "reaction_energy": 0.56, "barrier": 1.99, "error": 0.02}]}

{"reactant": "C#CC(F)C#C[SiH2]C=C=O", "reactions_ev": [{"product": "C#CC(F)C#C[SiH-]CC#[O+]", "reaction_energy": 1.68, "barrier": 2.97, "error": 0.03, "type": "[1,2] hydrogen shift"}, {"product": "O=C=C[SiH2]C#CC1(F)C=C1", "reaction_energy": 0.29, "barrier": 3.02, "error": 0.03}, {"product": "C#CC1(F)C=C1[SiH2]C=C=O", "reaction_energy": 0.44, "barrier": 3.12, "error": 0.03}, {"product": "C#CC(F)C1=C[SiH]=CC1=O", "reaction_energy": -0.16, "barrier": 4.01, "error": 0.03}]}

{"reactant": "FC[C@@H]1C[C@H]1S.O=C1PCC1=S", "reactions_ev": [{"product": "O=C1PC[C@H]1SS[C@@H]1C[C@H]1CF", "reaction_energy": -1.32, "barrier": 1.21, "error": 0.04, "type": "addition"}]}

{"reactant": "CS/C=C(\\C#CN)CO", "reactions_ev": [{"product": "CC(N)=C=C(C=S)CO", "reaction_energy": -0.42, "barrier": 2.6, "error": 0.03, "type": "[1,5] shift of a group"}, {"product": "CSCC(=C=C=N)CO", "reaction_energy": 0.18, "barrier": 3.19, "error": 0.03, "type": "[1,5] hydrogen shift"}]}

{"reactant": "CCSCC([SiH3])(CO)COC", "reactions_ev": [{"product": "C=C(COC)CSCC.O[SiH3]", "reaction_energy": -0.52, "barrier": 1.61, "error": 0.03}, {"product": "CCS/C=C(/[SiH3])COC.CO", "reaction_energy": 0.88, "barrier": 3.58, "error": 0.09, "type": "loss of methanol"}, {"product": "CCSCC(=[SiH2])CO.COC", "reaction_energy": 1.87, "barrier": 3.8, "error": 0.09}, {"product": "C=O.CCSCC([SiH3])COC", "reaction_energy": 0.81, "barrier": 3.91, "error": 0.03, "type": "loss of formaldehyde"}]}